Calculated relative energies of isomers, kJ/mol (gas phase, no zero-point energy; best shapes found; machine-learned potential)

isomer,energy
C/C=P/CC(C)=C=CBr,0
CCP1CC1(C)C#CBr,11 ± 3
CCP/C=C(/C)C#CBr,19 ± 3

isomer,energy
C=C(S)C(=C=O)C=O,0
O=C=C1COCC1=S,4 ± 2
C=C(C=O)C(=S)C=O,22 ± 2
O=C=C1COC=C1S,37 ± 2
O=C1SC2=C1COC2,53 ± 2

isomer,energy
C=NP(O)C(=C)O,0
C=[NH+]P([O-])C(=C)O,27 ± 2
C=N/[P+]([O-])=C(/C)O,35 ± 2

isomer,energy
CC1(C)CSCC1=O,0
CC1=CSCC1(C)O,33 ± 2
C=C1CSCC1(C)O,59 ± 2
CC(=O)C1(C)CSC1,66 ± 2
C[C@@]12CSC[C@]1(C)O2,78 ± 2
C/C=C/SCC(C)=O,78 ± 2
C[C@]1(O)[C@H]2SC[C@]21C,154 ± 2

isomer,energy
CC1(Cl)OCN=C(C=N)S1,0
C=C(Cl)OCNC(=S)C=N,68 ± 3
CC1(Cl)OCNC(=C=N)S1,82 ± 3
C[C@@]1(Cl)OCN[C@]2(C=N2)S1,133 ± 3

isomer,energy
S=C=C1N=CC(Cl)=C1Cl,0
S=C(Cl)C1=C(Cl)C=C=N1,260 ± 9
S=C(Cl)C1=C=C(Cl)C=N1,266 ± 9
S=C(Cl)C1=NC=C=C1Cl,286 ± 9
S=C(Cl)C1(Cl)C#CC=N1,399 ± 9
ClC1=[S+][C@@]2(Cl)C3=C[N-][C@]312,403 ± 9

isomer,energy
N=CN(O)C1CNC=C1C=O,0
C/C(=C(\C=N)C=O)N(O)C=N,62 ± 3
C=C(C(C=N)C=O)N(O)C=N,95 ± 3

isomer,energy
CC1(Br)C=NCC1=O,0
CC1=CN=CC(Br)O1,44 ± 2
CC1=CN=CC1(O)Br,47 ± 2
CC1(O)C=NC=C1Br,61 ± 2
C[C@@]12C=NC[C@]1(Br)O2,97 ± 2
C[C-]1C=NCC(Br)=[O+]1,211 ± 2

isomer,energy
CCC#CC1CS1,0
C=CSC#CCC,22 ± 2
CC=C=[C-]/[S+]=C\C,160 ± 2

isomer,energy
N#CC1(S)SCCC1=O,0
C[C@@H]1S[C@](S)(C#N)C1=O,42 ± 3
CC(S)C(=O)C(=S)C#N,64 ± 3
C[C@@H]1S[C@@]2(SC2=N)C1=O,101 ± 3